Easiest reactions found, calculated (electronic energies, gas phase; products apart; closed-shell steps only; machine-learned potential)

CC1(CNO)CCO1

| product | reaction energy (kJ/mol) | barrier (kJ/mol) |
|---|---|---|
| C=C(C)CNO.C=O | 67 ± 2 | 237 ± 2 |
| CC1(C=N)CCO1.O | -102 ± 2 | 262 ± 2 |
| C=C(CCO)CNO | -15 ± 2 | 276 ± 2 |
| C=C.CC(=O)CNO | 27 ± 2 | 291 ± 2 |
| CC1(NCO)CCO1 | -140 ± 2 | 356 ± 9 |
| C/C(=C/CO)CNO | -22 ± 2 | 393 ± 2 |